Calculated reaction path (gas phase, electronic energies; ±3 kJ/mol)

C=C(N=O)C(C)(Cl)CBr → CC(Cl)(CBr)C1=NOC1 (ring closure (ring of 4))

Start (Å)
C 0.317 -1.952 -0.921
C 0.442 -0.907 -0.105
N 1.284 -1.024 1.091
O 1.401 -2.151 1.509
C -0.113 0.482 -0.315
C 0.844 1.572 0.141
Cl -0.433 0.748 -2.078
C -1.496 0.625 0.315
Br -1.451 0.315 2.233
H -0.208 -1.875 -1.860
H 0.779 -2.889 -0.647
H 1.010 1.498 1.212
H 0.416 2.545 -0.095
H 1.799 1.471 -0.369
H -2.182 -0.110 -0.093
H -1.881 1.629 0.170

Saddle point (Å), 129 kJ/mol above the start
C 0.104 -2.068 -0.513
C 0.579 -0.794 -0.071
N 1.654 -1.028 0.650
O 2.010 -2.235 0.286
C -0.027 0.553 -0.287
C 0.818 1.660 0.309
Cl -0.103 0.794 -2.091
C -1.489 0.616 0.141
Br -1.685 0.300 2.046
H -0.396 -2.209 -1.465
H -0.028 -2.836 0.234
H 0.888 1.524 1.387
H 0.361 2.623 0.094
H 1.818 1.633 -0.112
H -2.074 -0.151 -0.357
H -1.905 1.596 -0.062

Product (Å), -30 kJ/mol from the start
C 0.346 -2.150 -0.388
C 0.616 -0.717 -0.102
N 1.759 -0.959 0.448
O 1.644 -2.378 0.236
C -0.043 0.597 -0.289
C 0.761 1.725 0.324
Cl -0.158 0.875 -2.083
C -1.496 0.566 0.165
Br -1.642 0.171 2.061
H 0.342 -2.452 -1.433
H -0.457 -2.619 0.176
H 0.828 1.585 1.400
H 0.276 2.675 0.110
H 1.767 1.735 -0.090
H -2.053 -0.208 -0.353
H -1.962 1.532 0.005

Changing bonds at start, saddle and product (Å; atoms numbered as listed): C1-O4 2.67, 2.07, 1.46